Computed barriers and reaction energies (gas phase, electronic energies; products apart; machine-learned potential, ±5 kJ/mol)

FC(F)(F)c1ccc(/[CH:4]=C/[S:3][CH2:2]C=[CH2:1])cc1 → FC(F)(F)c1ccc([CH:4](C=[S:3])[CH2:1]C=[CH2:2])cc1 ([3,3] sigmatropic shift): broken C2-S3; formed C1-C4; barrier 132 kJ/mol   ΔE = 12 kJ/mol

FC(F)(F)c1ccc(/C=[CH:4]/[S:3][CH2:2]C=[CH2:1])cc1 → C([CH3:1])=[CH2:2].FC(F)(F)c1ccc(C=[C:4]=[S:3])cc1 (loss of propene): broken C2-S3, C4-H5; formed C1-H5; barrier 203 kJ/mol   ΔE = 92 kJ/mol